Calculated reaction energies (electronic energies, gas phase; products apart; from a machine-learned potential, ±0.5 kcal/mol)

**C=C1COC1(C)S**
→ C=C(CO)C(C)=S: energy change -15.0 kcal/mol
→ C=C1CO[SH+][C-]1C: energy change +37.4 kcal/mol  ([1,2] shift of a group)
→ CC1=C(CS)CO1: energy change +1.2 kcal/mol  ([1,3] shift of a group)
→ C=C=C.CC(=O)S: energy change +6.8 kcal/mol  (retro-[2+2] cycloaddition)
→ C=C(S)C(=C)CO: energy change -8.6 kcal/mol
→ C=CCOC(C)=S: energy change -16.1 kcal/mol
→ C[C@]12CO[C@@]1(C)S2: energy change -3.5 kcal/mol